Calculated barriers (gas phase, no zero-point energy; relative to separate molecules; closed-shell steps only)

reaction, barrier (eV)
CB1SCC1F.CN1CC(=O)S1>>C[BH-](OC1=[S+]N(C)C1)C(F)C=S,2.48 ± 0.04
N=C1CCOCO1>>N#CCCOCO,2.59 ± 0.02
N=C1CCOCO1>>O=C1CCOCN1,3.03 ± 0.02
N=C1CCOCO1>>[CH]OCCC(N)=O,3.24 ± 0.02
N=C1CCOCO1>>C=CC(=N)OCO,3.31 ± 0.02
N=C1CCOCO1>>N=CCCOC=O,3.32 ± 0.02
N=C1CCOCO1>>N=C=CCOCO,3.65 ± 0.02
N=C1CCOCO1>>C=O.CC1NC1=O,3.99 ± 0.02
N=C1CCOCO1>>CCOCOC#N,4.49 ± 0.02
N=C1CCOCO1>>C1COCO1.[C-]#[NH+],4.90 ± 0.02
C=C1CNPC(C)(F)O1>>CC1=[O+]C(C)(F)[P-]NC1,1.78 ± 0.03
C=C1CNPC(C)(F)O1>>C=C1CNP=C(C)O1.F,1.99 ± 0.03
C=C1CNPC(C)(F)O1>>C=C1CNPC(=C)O1.F,2.24 ± 0.03
C=C1CNPC(C)(F)O1>>CC(=O)CN/P=C(\C)F,2.26 ± 0.03
C=C1CNPC(C)(F)O1>>C=C(O)CN/P=C(/C)F,2.79 ± 0.03
C=C1CNPC(C)(F)O1>>C=C(F)CNPC(C)=O,3.18 ± 0.03
C=C1CNPC(C)(F)O1>>CP1NC[C]OC1(C)F,4.93 ± 0.03
CCCC1=C(C)[C@@H](C)[C@@H]1F>>C/C=C(C)/C(=C/F)CCC,1.41 ± 0.03
CCCC1=C(C)[C@@H](C)[C@@H]1F>>C=C1C(CCC)=CC1C.F,2.57 ± 0.03
C=C1[C@@H](O)O[C@@H]1[C@H](C)N>>C=C(C=O)[C@H](O)[C@H](C)N,1.85 ± 0.03
C=C1[C@@H](O)O[C@@H]1[C@H](C)N>>CC1=COC1O.CC=N,2.45 ± 0.03
C=C1[C@@H](O)O[C@@H]1[C@H](C)N>>C=C=CC(C)N.O=CO,2.69 ± 0.03
C=C1[C@@H](O)O[C@@H]1[C@H](C)N>>C=CN.CC1=COC1O,2.85 ± 0.03
CC[C@@]1([SiH3])C[C@H]1C>>C=C(C)C([SiH3])CC,2.93 ± 0.09
CC[C@@]1([SiH3])C[C@H]1C>>C/C=C\C([SiH3])CC,2.95 ± 0.02
CC[C@@]1([SiH3])C[C@H]1C>>C/C=C(\[SiH3])C(C)C,3.19 ± 0.09
CC[C@@]1([SiH3])C[C@H]1C>>C=CCC([SiH3])CC,3.23 ± 0.09
CC[C@@]1([SiH3])C[C@H]1C>>C/C=C(/[SiH3])C(C)C,3.42 ± 0.09
BCC(=O)OC.[SiH3]C#CC=S>>COC(=O)CB/C(C=S)=C/[SiH3],-0.16 ± 0.03
BCC(=O)OC.[SiH3]C#CC=S>>BCC1(OC)OC([SiH3])=C=CS1,1.54 ± 0.04
BCC(=O)OC.[SiH3]C#CC=S>>B/C=C(/[O-])OC.[SiH3]C#CC=[SH+],1.59 ± 0.09
CC=C=C(CC)OCC>>C/C=C\C(=O)CC.C=C,2.06 ± 0.02
CC=C=C(CC)OCC>>CC=O.CCC#CCC,2.15 ± 0.02
CC=C=C(CC)OCC>>C/C=C(\CC)C(=O)CC,2.85 ± 0.02
CC=C=C(CC)OCC>>C/C=C(/CC)C(=O)CC,3.02 ± 0.09
CC=C=C(CC)OCC>>CCOC1=CC(C)CC1,4.27 ± 0.02